Easiest reactions found, calculated (electronic energies, gas phase; products apart; closed-shell steps only)

Reactions of CC(CC=O)c1ccco1
→ CC1=C2OC=C[C@@H]2[C@H](O)C1: Ea = 276 ± 2 kJ/mol; reaction energy 59 ± 2 kJ/mol
→ C/C=C\C=O.c1ccoc1: Ea = 302 ± 2 kJ/mol; reaction energy 106 ± 2 kJ/mol
→ C/C=C1/CC=CO1.C=C=O: Ea = 340 ± 2 kJ/mol; reaction energy 159 ± 2 kJ/mol  (loss of ketene)
→ O=CC[C@@H]1C[C@]12C=CCO2: Ea = 357 ± 2 kJ/mol; reaction energy 131 ± 2 kJ/mol
→ C=C=CC(=O)C(C)CC=O: Ea = 385 ± 2 kJ/mol; reaction energy 116 ± 2 kJ/mol

Reactions of COc1ccc(C(CBr)CC=O)cc1
→ C=COC1C=C(OC)C=C/C1=C\CBr: Ea = 272 ± 4 kJ/mol; reaction energy 192 ± 4 kJ/mol  ([3,3] sigmatropic shift)
→ COC1=C[C@@H]2O[C@H]3C[C@H](CBr)C2=C[C@@H]13: Ea = 347 ± 4 kJ/mol; reaction energy 312 ± 4 kJ/mol
→ C=O.O=CCC(CBr)c1ccccc1: Ea = 461 ± 4 kJ/mol; reaction energy 55 ± 4 kJ/mol  (loss of formaldehyde)

Reactions of C=CCC(CC=C)CC=O
→ C=CC[C@@H]1C=CC[C@H](O)C1: Ea = 194 ± 2 kJ/mol; reaction energy -57 ± 2 kJ/mol

Reactions of C=CCC(CC=O)CCC
→ C=CCC(/C=C/O)CCC: Ea = 295 ± 2 kJ/mol; reaction energy 32 ± 2 kJ/mol  ([1,3] hydrogen shift)
→ C=C/C=C/CCC.CC=O: Ea = 400 ± 2 kJ/mol; reaction energy 73 ± 2 kJ/mol  (loss of acetaldehyde)

Reactions of O=CCC(C[N+](=O)[O-])C(F)(F)F
→ C=C(CC=O)C(F)(F)F.O=NO: Ea = 213 ± 4 kJ/mol; reaction energy 83 ± 4 kJ/mol
→ O=C1CC(C(F)(F)F)CN(O)O1: Ea = 218 ± 9 kJ/mol; reaction energy -40 ± 4 kJ/mol
→ O=[N+](O)CC(/C=C\[O-])C(F)(F)F: Ea = 236 ± 9 kJ/mol; reaction energy 212 ± 9 kJ/mol  ([1,5] hydrogen shift)
→ O=CCC(/C=[N+](\[O-])O)C(F)(F)F: Ea = 272 ± 4 kJ/mol; reaction energy 54 ± 4 kJ/mol  ([1,3] hydrogen shift)
→ O=CCC(CON=O)C(F)(F)F: Ea = 276 ± 4 kJ/mol; reaction energy 6 ± 4 kJ/mol  ([1,2] shift of a group)
→ O=CCC(/C=[N+](/[O-])O)C(F)(F)F: Ea = 305 ± 4 kJ/mol; reaction energy 60 ± 4 kJ/mol  ([1,3] hydrogen shift)
→ C=CC(F)(F)F.O=CC[N+](=O)[O-]: Ea = 375 ± 9 kJ/mol; reaction energy 127 ± 4 kJ/mol

Reactions of CC(C)CC(CC=O)C(C)C
→ C=CO.CC(C)=CCC(C)C: Ea = 254 ± 2 kJ/mol; reaction energy 117 ± 2 kJ/mol
→ CC(C)/C=C/C(C)C.CC=O: Ea = 404 ± 2 kJ/mol; reaction energy 85 ± 2 kJ/mol  (loss of acetaldehyde)